Easiest reactions found, calculated (gas phase, electronic energies; reactants and products apart; closed-shell steps only; machine-learned potential)

# CC(=O)Nc1cccc(/C=C\C(N)=O)c1

| product | reaction energy (kJ/mol) | barrier (kJ/mol) |
|---|---|---|
| C=Cc1cccc(NC(C)=O)c1.N=C=O | 66 ± 4 | 308 ± 4 |

* * *

# CC1=CC1(O)O.COC=C(N)N

| product | reaction energy (kJ/mol) | barrier (kJ/mol) |
|---|---|---|
| CO[C@@H](C(=N)N)[C@@]1(C)CC1(O)O | -228 ± 4 | 79 ± 4 |

* * *

# CC(=O)[C@@H](O)[C@H]1C[C@@H](O)[C@@H]1N

| product | reaction energy (kJ/mol) | barrier (kJ/mol) |
|---|---|---|
| C[C@]1(O)N[C@@H]2[C@H](C[C@H]2O)[C@@H]1O | 88 ± 3 | 232 ± 3 |
| C/C(O)=C\O.N[C@@H]1C=C[C@H]1O | 201 ± 3 | 286 ± 3 |
| CC(=O)[C@@H](O)[C@H]1C[C-](O)[C@@H]1[NH3+] | 281 ± 3 | 306 ± 3 |
| CC(=O)/C=C1\C[C@@H](O)[C@@H]1N.O | 56 ± 3 | 332 ± 3 |
| CC(=O)[C@@H](O)[C@@H](C)[C@@H](N)C=O | -31 ± 3 | 338 ± 3 |
| CC(=O)[C@@H](O)[C@H](CN)CC=O | -39 ± 3 | 341 ± 3 |
| CC(=O)[C@@H](O)[C@H](C=N)CCO | -17 ± 3 | 389 ± 3 |

* * *

# C[C@@H]1COC[C@@H]1CO

| product | reaction energy (kJ/mol) | barrier (kJ/mol) |
|---|---|---|
| C=C1COCC1C.O | 41 ± 1 | 305 ± 1 |
| C=C(CO)C(C)CO | 28 ± 1 | 349 ± 1 |
| C=C(C)C(CO)CO | 23 ± 1 | 352 ± 1 |
| C=O.CC1CCOC1 | 78 ± 1 | 392 ± 1 |
| C[C@@H]1COC[C@H](O)C1 | -31 ± 1 | 431 ± 2 |